Computed reactions and their energies (gas phase, no zero-point energy; reactants and products apart; closed-shell steps only; ±3 kJ/mol)

# N[C@H]1C=C(C=O)[C@@]12CC2=O

| product | reaction energy (kJ/mol) | kind |
|---|---|---|
| N/C=C/C(C=O)=C1\CC1=O | -46 | ring opening |
| C=C1C(C=O)=CC1N.[C-]#[O+] | -72 | retro-[2+1] cycloaddition |
| C=C(C=O)C1(C=N)CC1=O | -56 |  |

# C#C/C(O)=C\N.C#CN1CS1

| product | reaction energy (kJ/mol) | kind |
|---|---|---|
| C#CC(O)(C=N)C=C=NCS | -209 |  |
| C#CC(O)(C=N)/C=C/N1CS1 | -181 | addition |
| C=C=C(O)C(N)C#CN1CS1 | -94 | addition |

# N[C@H]1C/C(=N\S)[C@](N)(O)CN1

| product | reaction energy (kJ/mol) | kind |
|---|---|---|
| N.NC1C/C(=N\S)C(=O)CN1 | 74 | loss of ammonia |
| C=C(NS)C(N)(O)CNC=N | 49 |  |
| N=C1CNC(N)C/C1=N\S.O | 86 | loss of water |
| NC1=CNC(N)C/C1=N\S.O | 42 | loss of water |

# NC(N)CCl.O=C1C/C1=C/F

| product | reaction energy (kJ/mol) | kind |
|---|---|---|
| N=C(N)CCl.OC1=C(CF)C1 | -9 |  |
| NC(N)[C@H](Cl)[C@]1(O)C/C1=C/F | -116 |  |
| NC(N)[C@H](Cl)[C@@H](F)C1=C(O)C1 | -85 | addition |
| NC(N)[C@H](Cl)[C@H](F)C1=C(O)C1 | -63 | addition |

# S=C1OCCNC1/C=C\Br

| product | reaction energy (kJ/mol) | kind |
|---|---|---|
| Br.C=CC1N=CCOC1=S | 51 | loss of hydrogen bromide |
| S[C@]12OCCN1[C@@H]2/C=C\Br | 78 |  |
| C=CNC(/C=C\Br)C(=O)S | -9 |  |
| O=CCNC(C=S)/C=C\Br | 55 |  |

# C[C@H]1C[C@@H](Cl)CN1O

| product | reaction energy (kJ/mol) | kind |
|---|---|---|
| CC1=NCC(Cl)C1.O | -125 | loss of water |
| CC1CC=CN1O.Cl | 67 | loss of hydrogen chloride |
| C[C@H]1C[C@@H](Cl)[C@H](O)N1 | -152 |  |
| CN1C[C@H](Cl)C[C@H]1O | -118 |  |

# C=CPC(CO)CP

| product | reaction energy (kJ/mol) | kind |
|---|---|---|
| CC=P.OC/C=C/P | 94 |  |
| OCC1CPCCP1 | -104 |  |
| OCC(CP)P1CC1 | -23 |  |
| C[C@H]1OC[C@H](CP)P1 | -58 |  |
| C/C=P/C(CO)CP | -11 | [1,3] hydrogen shift |
| PCC1COCCP1 | -48 |  |
| C=CPC(=C)CP.O | 39 | loss of water |
| C=CPCCP.C=O | 77 | loss of formaldehyde |

# C=C=C(CC#N)C(F)C(C)C

| product | reaction energy (kJ/mol) | kind |
|---|---|---|
| C#C[C@]1([C@@H](F)C(C)C)CC1=N | 169 |  |
| C=C1[C@H]([C@H](F)C(C)C)[C@H]1C#N | 23 |  |
| C=C=C=C(F)C(C)C.C=C=N | 240 |  |